Computed reactions, easiest found (electronic energies, gas phase; relative to separate molecules; products apart, ions in contact; closed-shell steps only)

Start: COCC(C)(O)C#N

| product | barrier (kcal/mol) | reaction energy (kcal/mol) | kind |
|---|---|---|---|
| COCC(C)=O.[C-]#[NH+] | 65.2 ± 0.6 | 31.6 ± 0.6 |  |
| CC1(O)COCC1=N | 100.8 ± 0.6 | -2.5 ± 0.6 |  |
| CC(=O)C#N.COC | 102.2 ± 0.6 | 19.6 ± 0.6 |  |

Start: O=C1C=C(C2CO2)C(=O)O1.[CH2-][S+](C)C

| product | barrier (kcal/mol) | reaction energy (kcal/mol) | kind |
|---|---|---|---|
| C[S+](C)C.O=C1OC([O-])=C/C1=C1/CO1 | 17.5 ± 1.0 | 2.0 ± 1.0 | hydrogen transfer between molecules |

Start: CC(=O)/C=C\C(F)F

| product | barrier (kcal/mol) | reaction energy (kcal/mol) | kind |
|---|---|---|---|
| C/C(O)=C/C=C(F)F | 42.8 ± 0.6 | 8.4 ± 0.6 | [1,5] hydrogen shift |
| C=C(O)/C=C\C(F)F | 68.6 ± 0.6 | 9.0 ± 0.6 | [1,3] hydrogen shift |
| O=C1CC1CC(F)F | 74.9 ± 2.1 | 22.0 ± 0.6 |  |